Loss of water: 6 computed examples (gas phase, electronic energies; products apart; closed-shell steps only; ±3 kJ/mol)

barrier, reaction energy in kJ/mol
CC(N)/C(S)=C(/O)S>>CC(N)C(S)=C=S.O  183  80
C=C=C(C)C[C@@H](F)[C@@H](C)O>>C=C=C(C)CC(F)C=C.O  302  71
OCC(O)N(O)CF>>O.OC/C(O)=N/CF  278  -128
C[SiH2]CC(N)O>>C[SiH2]/C=C/N.O  232  49
CC/C(N)=C(/C)C(C)O>>C=C/C(C)=C(/N)CC.O  259  46
OC\C=C/C=C/C=C/Cl>>C=C=C/C=C/C=C/Cl.O  351  90